Computed activation energies (gas phase, electronic energies; relative to separate molecules; ±0.7 kcal/mol)

C=CC[Si](C)(C)Cl.C=P

| product | barrier (kcal/mol) | kind |
|---|---|---|
| CPC/C=C/[Si](C)(C)Cl | 14.3 | addition |
| C[Si](C)(Cl)/C=C\CCP | 20.5 | addition |
| C=PCCC[Si](C)(C)Cl | 26.0 | addition |
| C=CC(PC)[Si](C)(C)Cl | 63.3 | addition |

C=P.C[Si](C)(Cl)Cc1ccc(C(F)(F)F)cc1

| product | barrier (kcal/mol) | kind |
|---|---|---|
| C[Si](C)(Cl)C[C@@]12C=C[C@@](C(F)(F)F)(C=C1)PC2 | 19.5 | [4+2] cycloaddition |

C=P.C[Si](C)(Cl)Cc1ccco1

| product | barrier (kcal/mol) | kind |
|---|---|---|
| CPC1C=CO/C1=C/[Si](C)(C)Cl | 19.1 | addition |
| C=PC1(C[Si](C)(C)Cl)CC=CO1 | 35.2 | addition |
| C#CC(PC)C(=O)C[Si](C)(C)Cl | 65.9 |  |